Easiest reactions found, calculated (gas phase, electronic energies; relative to separate molecules; ±0.6 kcal/mol)

Reactant: CBC.CC#CC1CN1
Product: C=C=C([BH-](C)C)C1C[NH2+]1
Reaction energy: 9.5 kcal/mol
Barrier: 34.6 kcal/mol

Reactant: CBC.CC#CC1CN1
Product: CC#CC(NC)B(C)C
Reaction energy: -37.2 kcal/mol
Barrier: 39.9 kcal/mol